Easiest reactions found, calculated (gas phase, electronic energies; products apart; ±0.5 kcal/mol)

reaction, barrier, reaction energy (kcal/mol)
NC1SNC=C1O -> N/C=C(O)/C=[NH+]\[S-] | 24.4 | -0.8
NC1SNC=C1O -> N/C=C(O)\C=[NH+]/[S-] | 29.7 | 8.9
NC1SNC=C1O -> N.Oc1cnsc1 | 47.9 | -12.7
NC1SNC=C1O -> NC1=C(O)[CH-][NH2+]S1 | 68.5 | 53.9